Computed reactions and barriers (electronic energies, gas phase; relative to separate molecules; machine-learned potential, ±1 kcal/mol)

reactant: CC(=O)NN1O[N:2]=[CH:1]1.NC1=[C:4](Cl)S[NH:3]1
product: CC(=O)NN1O[NH:2][C@H:1]1[C@@:4]1(Cl)S[N:3]=C1N
bonds: broken N3–H5; formed C1–C4, N2–H5
barrier: 17.8 kcal/mol
reaction energy: -29.1 kcal/mol

reactant: CC(=O)NN1O[N:2]=[CH:1]1.Cl[C:4]1=C([NH2:3])NS1
product: CC(=O)NN1O[NH:2][C@@H:1]1[C@@:4]1(Cl)SNC1=[NH:3]
bonds: broken N3–H5; formed C1–C4, N2–H5
barrier: 24.1 kcal/mol
reaction energy: -9.6 kcal/mol

reactant: C[C:1](NN1C=NO1)=[O:2].Cl[C:4]1=C([NH2:3])NS1
product: C[C@:1](NN1C=NO1)([OH:2])[C@@:4]1(Cl)SNC1=[NH:3]
bonds: broken N3–H5; formed C1–C4, O2–H5
barrier: 32.3 kcal/mol
reaction energy: -10.5 kcal/mol

reactant: C[C:1](NN1C=NO1)=[O:2].ClC1=C([NH2:3])NS1
product: C[C:1](NN1C=NO1)([OH:2])[NH:3]C1=C(Cl)SN1
bonds: broken N3–H4; formed C1–N3, O2–H4
barrier: 41.0 kcal/mol
reaction energy: -4.4 kcal/mol